Lowest calculated barriers found (gas phase, no zero-point energy; relative to the pair in contact; products in contact; from a machine-learned potential, ±0.6 kcal/mol)

From C=CCF.C=[N+]([O-])[O-]

| product | barrier (kcal/mol) | reaction energy (kcal/mol) | kind |
|---|---|---|---|
| C=CCC[N+](=O)[O-].[F-] | 13.9 | -21.6 |  |
| O=NCC(C[O-])CF | 19.6 | -12.6 |  |
| C=CCO[N+](=C)[O-].[F-] | 28.7 | 2.5 |  |
| C=[C-]CF.C[N+](=O)[O-] | 30.1 | 29.1 | hydrogen transfer between molecules |